Hydrogen shift, carried by another molecule, calculated (gas phase, no zero-point energy; relative to the pair in contact; closed-shell steps only; ±0.03 eV)

(barrier; eV)
NC(=O)CS(=O)(=O)Cl.[Cl-]>>N=C(O)CS(=O)(=O)Cl.[Cl-]  1.43
CS(=O)(=O)Cl.O=P([O-])(O)O>>C=S(=O)([O-])Cl.O=P(O)(O)O  3.30
N#Cc1ccc(CS(=O)(=O)Cl)cc1.[Cl-]>>Cl.N#Cc1ccc([CH-]S(=O)(=O)Cl)cc1  3.88
C#CCS(=O)(=O)Cl.[Cl-]>>C#CC=S(=O)([O-])Cl.Cl  2.99
CC(=O)CS(=O)(=O)Cl.[Br-]>>Br.C/C([O-])=C\S(=O)(=O)Cl  2.95